Calculated reactions, lowest barriers found (gas phase, no zero-point energy; products apart; machine-learned potential, ±0.5 kcal/mol)

Reactant: C[Si](C)(C)CCN
Product: C=C.C[Si](C)(C)N
Barrier: 52 kcal/mol
Reaction energy: +3 kcal/mol

Reactant: C[Si](C)(C)CCN
Product: C=C[Si](C)(C)C.N
Barrier: 65 kcal/mol
Reaction energy: +15 kcal/mol

Reactant: C[Si](C)(C)CCN
Product: C=[Si](C)C.CCN
Barrier: 93 kcal/mol
Reaction energy: +52 kcal/mol

Reactant: C[Si](C)(C)CCN
Product: [CH2-][Si](C)(C)[NH2+]CC
Barrier: 95 kcal/mol
Reaction energy: +39 kcal/mol

Reactant: C[Si](C)(C)CCN
Product: C=N.C[Si](C)(C)C
Barrier: 102 kcal/mol
Reaction energy: +19 kcal/mol

Reactant: C[Si](C)(C)CCN
Product: C[Si](C)(C)CC=N.[H][H]
Barrier: 102 kcal/mol
Reaction energy: +27 kcal/mol